Computed reactions, easiest found (electronic energies, gas phase; relative to the pair in contact; products in contact; closed-shell steps only; ±0.7 kcal/mol)

reaction, barrier, reaction energy (kcal/mol)
O=CCc1ccc(F)cc1.[C-]#N -> N#CC([O-])Cc1ccc(F)cc1 | 9.4 | 1.3
O=CCc1ccc(F)cc1.[C-]#N -> C#N.[O-]/C=C/c1ccc(F)cc1 | 12.4 | 2.7
O=CCc1ccc(F)cc1.[C-]#N -> N#CC1C=C(F)[CH-]C=C1CC=O | 30.6 | 24.2
O=CCc1ccc(F)cc1.[C-]#N -> N#CC1C=C(CC=O)[CH-]C=C1F | 33.9 | 27.4
O=CCc1ccc(F)cc1.[C-]#N -> N#CC1(CC=O)C=C[C-](F)C=C1 | 36.2 | 30.4
O=CCc1ccc(F)cc1.[C-]#N -> N#CO[CH-]Cc1ccc(F)cc1 | 65.1 | 45.9
CC(=O)C(F)(F)F.[Br-] -> CBr.O=[C-]C(F)(F)F | 67.0 | 65.4
CC(=O)C(F)(F)F.[Br-] -> CC(=O)C(F)(F)Br.[F-] | 76.1 | 60.4
O=CCc1cccs1.[C-]#N -> N#CC([O-])Cc1cccs1 | 4.5 | -4.6
O=CCc1cccs1.[C-]#N -> N#CC1[CH-]C=C(CC=O)S1 | 36.7 | 22.2
O=CCc1cccs1.[C-]#N -> N#CC1C=CS[C-]1CC=O | 37.5 | 27.5
O=CCc1cccs1.[C-]#N -> N#CC1C=C(CC=O)S[CH-]1 | 37.6 | 33.0
O=CCc1cccs1.[C-]#N -> N#CO[CH-]Cc1cccs1 | 61.9 | 39.4
CC(=O)CC(=O)O.O=[N+]=O -> CC(=O)CC(=[OH+])O[O-].N#[O+] | 45.2 | 38.2
CC(=O)CC(=O)O.O=[N+]=O -> C/C(=C/C(O)=[OH+])O[N+](=O)[O-] | 61.6 | 6.5
C=[O+]C.CC(=O)B(O)O -> C=O.C[OH+]B(O)C(C)=O | 14.6 | 0.2
C=[NH2+].CCC(C)=O -> C/C=C(\C)OC[NH3+] | 22.4 | 5.7
C=[NH2+].CCC(C)=O -> C=C(CC)OC[NH3+] | 24.0 | 6.6
C=[NH2+].CCC(C)=O -> C.CCC(=O)C=[NH2+] | 85.7 | 15.8